Loss of ammonia: 12 computed examples (electronic energies, gas phase; products apart; closed-shell steps only; from a machine-learned potential, ±0.02 eV)

reaction energy, barrier in eV
N[C@H]1N[C@H](N)[C@H](O)S1 | N.N[C@H]1N=CS[C@H]1O | 0.28 | 2.12
CCCC(N)(CC)CS | CC/C=C(/CC)CS.N | 0.67 | 3.38
NC1CCN=C1Cl | ClC1=CCC=N1.N | 0.69 | 2.64
NNC1CCSC1 | N.N=C1CCSC1 | -0.62 | 3.24
N[C@]1(O)[SiH2][C@@H]2C[C@@H]2S1 | N.O=C1[SiH2][C@@H]2C[C@@H]2S1 | -0.05 | 1.66
NC1(OBr)CCN1 | BrOC1=NCC1.N | 0.63 | 2.66
C/C(=C\S)C(C)(C)N | CC(C)=C(C)C=S.N | 0.47 | 2.35
CC1=C(N)N(O)CC1CN | C=C1CN(O)C(N)=C1C.N | 0.34 | 3.17
CCC1SCC(N)(N)C1=O | CCC1SCC(=N)C1=O.N | 0.69 | 2.55
C[C@H](O)C[C@](C)(N)[SiH2]O | C=C(CC(C)O)[SiH2]O.N | 0.57 | 3.10
C/C(=N\CO)[C@H](C)[C@@H](C)N | C/C=C(C)/C(C)=N/CO.N | 0.49 | 2.71
C=C=C=C(O)C(C)N | C=C=C=C(O)C=C.N | 0.67 | 3.21